Easiest reactions found, calculated (gas phase, electronic energies; from a machine-learned potential, ±2 kJ/mol)

From [BH2-]1OC=[N+]2CCOC12

| product | barrier (kJ/mol) | reaction energy (kJ/mol) |
|---|---|---|
| B1OCN2CCOC12 | 170 | -49 |
| BO[C@H]1[C@@H]2OCCN12 | 226 | 82 |
| O=CC[N+]1=CO[BH2-]C1 | 295 | -4 |
| B1O[CH-][NH+]2CCOC12 | 310 | 197 |
| C=COC1[BH2-][OH+]C=N1 | 349 | 163 |
| C=C[N+]1=CO[BH2-]C1O | 352 | -5 |
| BCOCCN=C=O | 387 | 102 |